Computed activation energies (gas phase, electronic energies; relative to separate molecules; closed-shell steps only; from a machine-learned potential)

Reactant: [O-]/C(O)=N/Cc1ccc(Cl)cc1
Product: O.O=C=NCc1[c-]cc(Cl)cc1
Barrier: 33 ± 1 kcal/mol

Reactant: [O-]/C(O)=N/Cc1ccc(Cl)cc1
Product: O=C=NCC1(O)C=C[C-](Cl)C=C1
Barrier: 37 ± 1 kcal/mol

Reactant: CCC(C)(S)CP(F)CN
Product: CC/C(C)=C/P(F)CN.S
Barrier: 61 ± 1 kcal/mol

Reactant: CCC(C)(S)CP(F)CN
Product: CCC(C)(S)/C=P/CN.F
Barrier: 66 ± 1 kcal/mol

Reactant: CCC(C)(S)CP(F)CN
Product: C.CCC(=S)CP(F)CN
Barrier: 78 ± 1 kcal/mol

Reactant: CCC(C)(S)CP(F)CN
Product: CC.CC(=S)CP(F)CN
Barrier: 79 ± 1 kcal/mol

Reactant: CCC(C)(S)CP(F)CN
Product: CCC(C)=S.CP(F)CN
Barrier: 80 ± 1 kcal/mol

Reactant: CC#CC#CBr.CC1=C2C(=S)C12
Product: CC#CC1=C(Br)C12C(=S)C=C2C
Barrier: 10 ± 1 kcal/mol

Reactant: CC#CC#CBr.CC1=C2C(=S)C12
Product: CC1=C=C=C(Br)[C@@]2(S1)C1=C(C)[C@H]12
Barrier: 25 ± 1 kcal/mol

Reactant: C/C=C(/C)OC(F)(Cl)CO
Product: CCC(C)=O.O/C=C(/F)Cl
Barrier: 59 ± 1 kcal/mol

Reactant: C=C1COC[C@@H](OC)[C@@H]1C
Product: C=C1COC=CC1C.CO
Barrier: 75 ± 1 kcal/mol

Reactant: C=C1COC[C@@H](OC)[C@@H]1C
Product: C.C=C1COCC(=O)C1C
Barrier: 88 ± 2 kcal/mol

Reactant: C=C1COC[C@@H](OC)[C@@H]1C
Product: C=C(CO)C(C)C(=C)OC
Barrier: 88 ± 1 kcal/mol

Reactant: C=C1COC[C@@H](OC)[C@@H]1C
Product: C=CC(=C)COCCOC
Barrier: 88 ± 2 kcal/mol

Reactant: C=C1COC[C@@H](OC)[C@@H]1C
Product: C=C(C=O)[C@@H](C)[C@@H](C)OC
Barrier: 94 ± 2 kcal/mol

Reactant: C=C1COC[C@@H](OC)[C@@H]1C
Product: C=C(COC)/C(C)=C/OC
Barrier: 122 ± 1 kcal/mol

Reactant: C=C1CNCC1=C
Product: C1CC2=C1CNC2
Barrier: 55 ± 1 kcal/mol

Reactant: C=C1CNCC1=C
Product: C=C=C(C)CN=C
Barrier: 89 ± 2 kcal/mol

Reactant: C=C1CNCC1=C
Product: C=C1CN2CC12C
Barrier: 91 ± 1 kcal/mol

Reactant: C=C1CNCC1=C
Product: C=C1C=NCC1=C.[H][H]
Barrier: 104 ± 1 kcal/mol

Reactant: N/C(F)=C1\CC1C(F)=C=S
Product: C=C1C=C(F)C(=S)C1(N)F
Barrier: 25 ± 2 kcal/mol

Reactant: N/C(F)=C1\CC1C(F)=C=S
Product: F.N=C=C1CC1C(F)=C=S
Barrier: 57 ± 1 kcal/mol

Reactant: N/C(F)=C1\CC1C(F)=C=S
Product: NC(F)(SC#CF)C1=CC1
Barrier: 59 ± 1 kcal/mol

Reactant: CC(C)(F)NC(N)=O
Product: CC(C)(F)/N=C(\N)O
Barrier: 46 ± 1 kcal/mol

Reactant: CC(C)(F)NC(N)=O
Product: CC(C)(F)NC(=N)O
Barrier: 47 ± 1 kcal/mol

Reactant: CC(C)(F)NC(N)=O
Product: CC(C)(N)F.N=C=O
Barrier: 49 ± 1 kcal/mol

Reactant: CC(C)(F)NC(N)=O
Product: CC(C)(F)N=C=O.N
Barrier: 49 ± 1 kcal/mol

Reactant: C=C=C1OCN(C)C1Cl
Product: C#CC1=CN(C)CO1.Cl
Barrier: 35 ± 1 kcal/mol

Reactant: C=C=C1OCN(C)C1Cl
Product: C=C1CN(C)C(Cl)C1=O
Barrier: 51 ± 1 kcal/mol

Reactant: C=C=C1OCN(C)C1Cl
Product: C=C/C(=C\Cl)OCN=C
Barrier: 58 ± 1 kcal/mol

Reactant: C=C=C1OCN(C)C1Cl
Product: C=C1C(=O)C1Cl.C=NC
Barrier: 64 ± 1 kcal/mol

Reactant: C=C=C1OCN(C)C1Cl
Product: C=NC(Cl)C(=O)C(=C)C
Barrier: 84 ± 1 kcal/mol

Reactant: C=CN1CC1(C)N=O
Product: C=C[N-]CC(C)=[N+]=O
Barrier: 19 ± 2 kcal/mol

Reactant: C=CN1CC1(C)N=O
Product: C=C(C/N=C/C)N=O
Barrier: 42 ± 1 kcal/mol

Reactant: C=CN1CC1(C)N=O
Product: C=C(C)/N=C\CN=O
Barrier: 51 ± 2 kcal/mol

Reactant: C=CN1CC1(C)N=O
Product: CC1(N=O)CCC=N1
Barrier: 52 ± 2 kcal/mol

Reactant: C/C=C/[C@@]1(C)C[C@@]1(C)Cl
Product: C=C(C)C(C)(Cl)/C=C/C
Barrier: 39 ± 1 kcal/mol

Reactant: C/C=C/[C@@]1(C)C[C@@]1(C)Cl
Product: CC=C=C(C)C(C)(C)Cl
Barrier: 59 ± 2 kcal/mol

Reactant: C/C=C/[C@@]1(C)C[C@@]1(C)Cl
Product: C=C1CC1(C)/C=C/C.Cl
Barrier: 64 ± 1 kcal/mol

Reactant: C=CSC(O)O.N=C1C=C(O)O1
Product: C[C@@H](SC(O)O)[C@@H]1C(=N)OC1=O
Barrier: 19 ± 1 kcal/mol

Reactant: C=CSC(O)O.N=C1C=C(O)O1
Product: N=C1OC(=O)C1CCSC(O)O
Barrier: 21 ± 1 kcal/mol